Computed reactions and their energies (electronic energies, gas phase; relative to separate molecules; products apart, ions in contact; closed-shell steps only; ±0.6 kcal/mol)

reactant: O=[N+]([O-])CO[N+:1](=O)[O-:2].[ClH:3]
product: O=[N+]([O-])CO[N+:1]([O-])([OH:2])[Cl:3]
bonds: broken Cl3–H4; formed N1–Cl3, O2–H4
reaction energy: 31.8 kcal/mol

reactant: O=[N+]([O-])CO[N+](=O)[O-:1].[ClH:2]
product: O=[N+]([O-])CO[N+](=O)[OH:1].[Cl-:2]
bonds: broken Cl2–H3; formed O1–H3
reaction energy: 42.4 kcal/mol

reactant: CC#CC[O:1][N+:2](=O)[O-].[ClH:3]
product: CC#CC[OH:1].O=[N+:2]([O-])[Cl:3]
bonds: broken O1–N2, Cl3–H4; formed O1–H4, N2–Cl3
reaction energy: 2.5 kcal/mol

reactant: CC#CCO[N+:1](=O)[O-:2].[ClH:3]
product: CC#CCO[N+:1]([O-])([OH:2])[Cl:3]
bonds: broken Cl3–H4; formed N1–Cl3, O2–H4
reaction energy: 33.3 kcal/mol

reactant: C[C:2]#[C:1]CO[N+](=O)[O-].[ClH:3]
product: C/[C:2](=[CH:1]\CO[N+](=O)[O-])[Cl:3]
bonds: broken Cl3–H4; formed C1–H4, C2–Cl3
reaction energy: -29.7 kcal/mol

reactant: C=C(C)CO[N+](=[O:1])[O-:2].[CH:3]#[N:4]
product: C=C(C)CON1[O:1][CH:3]=[N:4][O:2]1
bonds: formed O1–C3, O2–N4
reaction energy: 25.0 kcal/mol

reactant: O=CCO[N+](=[O:1])[O-:2].[CH:3]#[N:4]
product: O=CCON1[O:1][CH:3]=[N:4][O:2]1
bonds: formed O1–C3, O2–N4
reaction energy: 25.1 kcal/mol

reactant: CO[N+](=[O:1])[O-:2].[CH:3]#[N:4]
product: CON1[O:1][CH:3]=[N:4][O:2]1
bonds: formed O1–C3, O2–N4
reaction energy: 25.3 kcal/mol

reactant: C[O:1][N+:2](=O)[O-].[CH:3]#[N:4]
product: C[O:1]/[CH:3]=[N:4]\[N+:2](=O)[O-]
bonds: broken O1–N2; formed O1–C3, N2–N4
reaction energy: -15.8 kcal/mol

reactant: O=[N+]([O-])[O:2][CH3:1].[CH:3]#[N:4]
product: O=[N+]([O-])[O:2]/[CH:3]=[N:4]\[CH3:1]
bonds: broken C1–O2; formed C1–N4, O2–C3
reaction energy: -5.9 kcal/mol

reactant: CCO[N+](=O)[O-:1].[FH:2]
product: CCO[N+](=O)[OH:1].[F-:2]
bonds: broken F2–H3; formed O1–H3
reaction energy: 46.5 kcal/mol

reactant: CCO[N+:1](=O)[O-:2].[FH:3]
product: CCO[N:1]=O.[OH:2][F:3]
bonds: broken N1–O2, F3–H4; formed O2–F3, O2–H4
reaction energy: 59.2 kcal/mol